Easiest reactions found, calculated (gas phase, no zero-point energy; reactants and products apart; closed-shell steps only)

CC(C)[C@@]1(C)[C@H](C)[C@@H]1N
→ CC(C)=C(C)C(C)CN: barrier 66 ± 2 kcal/mol, ΔE = -4 ± 1 kcal/mol
→ CCC(C)(C=N)C(C)C: barrier 87 ± 1 kcal/mol, ΔE = -8 ± 1 kcal/mol
N[C@@H]1C[C@@]2(N)CS[C@@H]12
→ C=C(N)CC(N)C=S: barrier 44 ± 2 kcal/mol, ΔE = -4 ± 1 kcal/mol
→ C[C@@H](N)[C@@H]1SCC1=N: barrier 90 ± 1 kcal/mol, ΔE = -9 ± 1 kcal/mol
CCC(=C=C(N)O)CC(=O)O
→ CCC(=C=C=O)CC(=O)O.N: barrier 42 ± 1 kcal/mol, ΔE = +12 ± 1 kcal/mol  (loss of ammonia)
→ CCC(=C=C=N)CC(=O)O.O: barrier 66 ± 1 kcal/mol, ΔE = +20 ± 1 kcal/mol  (loss of water)
C#CC1[SH+][BH-]1C.C#CCC=C=O
→ C#CC/C=C(/O)C=C=C(S)BC: barrier 32 ± 1 kcal/mol, ΔE = -25 ± 1 kcal/mol
BrCC1BSO1.CC(O)(Cl)CO
→ C[C@@](Cl)(CO)OSB[C@@H](O)CBr: barrier 50 ± 1 kcal/mol, ΔE = -16 ± 1 kcal/mol
→ OCC(O)(Cl)CBSOCCBr: barrier 53 ± 1 kcal/mol, ΔE = -19 ± 1 kcal/mol
N=C=C(O)CS.O=CC1CNO1
→ N=C(C(=O)CS)[C@@H](O)[C@@H]1CNO1: barrier 10 ± 1 kcal/mol, ΔE = -45 ± 1 kcal/mol  (addition)
→ N#C[C@@](O)(CS)[C@H](O)[C@H]1CNO1: barrier 10 ± 1 kcal/mol, ΔE = -47 ± 1 kcal/mol  (addition)
→ N=C(OCC1CNO1)/C(O)=C/S: barrier 31 ± 1 kcal/mol, ΔE = -42 ± 1 kcal/mol  (addition)
→ OC(=C=N[C@@H](O)[C@@H]1CNO1)CS: barrier 36 ± 1 kcal/mol, ΔE = -19 ± 1 kcal/mol  (addition)
→ N#C[C@@](O)(CS)NC[C@H]1O[C@H]1O: barrier 38 ± 2 kcal/mol, ΔE = -81 ± 1 kcal/mol
C=C(C)C(N)[SiH2]C
→ C=C(C)C([NH3+])[SiH-]C: barrier 60 ± 1 kcal/mol, ΔE = +52 ± 1 kcal/mol  ([1,3] hydrogen shift)
→ C[SiH2]NC=C(C)C: barrier 62 ± 1 kcal/mol, ΔE = -20 ± 1 kcal/mol
→ C=C(C)C(C)[SiH2]N: barrier 69 ± 1 kcal/mol, ΔE = -20 ± 1 kcal/mol
→ C=CC.C[SiH2]C=N: barrier 105 ± 1 kcal/mol, ΔE = +24 ± 1 kcal/mol  (loss of propene)
N#CC1=C(O)SCOCC1
→ N=C=C1CCOCSC1=O: barrier 39 ± 1 kcal/mol, ΔE = +13 ± 1 kcal/mol  ([1,5] hydrogen shift)
→ N#CC(=C=O)CCOCS: barrier 50 ± 1 kcal/mol, ΔE = +16 ± 1 kcal/mol
→ N#CC1(C(O)=S)CCOC1: barrier 52 ± 1 kcal/mol, ΔE = -5 ± 1 kcal/mol  ([1,3] shift of a group)
→ N#CC1CCOCSC1=O: barrier 55 ± 1 kcal/mol, ΔE = -7 ± 1 kcal/mol  ([1,3] hydrogen shift)
→ C=C/C(C#N)=C(/O)SCO: barrier 72 ± 1 kcal/mol, ΔE = +6 ± 1 kcal/mol
C[SiH](N)Cl.NCN
→ C.NCN[SiH](N)Cl: barrier 49 ± 1 kcal/mol, ΔE = -17 ± 1 kcal/mol
C#COC(C)=S.C=C=CC(C)F
→ C=C(/C=C(/C)F)/C=C/OC(C)=S: barrier 31 ± 1 kcal/mol, ΔE = -69 ± 1 kcal/mol  (addition)
→ C=C(C#COC(C)=S)CC(C)F: barrier 77 ± 1 kcal/mol, ΔE = -43 ± 1 kcal/mol  (addition)
C=C(/C=C(\C)CCC)OC
→ C=C(/C=C(\C)OC)CCC: barrier 40 ± 1 kcal/mol, ΔE = +4 ± 1 kcal/mol  ([1,5] hydrogen shift)
CCC[C@@]1(C)CO[C@@H]1S
→ CCCC(C)(C=S)CO: barrier 35 ± 1 kcal/mol, ΔE = -7 ± 1 kcal/mol
→ C=O.CCC/C(C)=C/S: barrier 60 ± 1 kcal/mol, ΔE = +11 ± 1 kcal/mol  (retro-[2+2] cycloaddition)
→ C=C(C)CCC.O=CS: barrier 60 ± 1 kcal/mol, ΔE = 0 ± 1 kcal/mol  (retro-[2+2] cycloaddition)
→ CCCC(C)COC=S: barrier 68 ± 1 kcal/mol, ΔE = -13 ± 1 kcal/mol